Calculated reactions, lowest barriers found (gas phase, no zero-point energy; products apart)

C=C(C)CBCC
* CCB1CC1(C)C, energy change 48 ± 2 kJ/mol, activation energy 121 ± 2 kJ/mol
* C=C(C)CCBC, energy change -7 ± 2 kJ/mol, activation energy 252 ± 2 kJ/mol
* CCBC=C(C)C, energy change -19 ± 2 kJ/mol, activation energy 278 ± 2 kJ/mol
CO/C(=N\O)C(=O)OCO
* C=O.CO/C(=N\O)C(=O)O, energy change 83 ± 3 kJ/mol, activation energy 103 ± 3 kJ/mol  (loss of formaldehyde)
* C.O=NC(=O)C(=O)OCO, energy change 102 ± 9 kJ/mol, activation energy 284 ± 9 kJ/mol  (loss of methane)
C/[B-](C#[O+])=C\F
* CC(=O)/B=C/F, energy change 171 ± 2 kJ/mol, activation energy 205 ± 2 kJ/mol  ([1,2] shift of a group)
* CB1O/C1=C/F, energy change 10 ± 2 kJ/mol, activation energy 256 ± 2 kJ/mol
COC1=C(C)OC(=S)C1Cl
* CO/C(C(C)=O)=C(\Cl)C=S, energy change 35 ± 3 kJ/mol, activation energy 204 ± 3 kJ/mol
* COC(C(C)=O)C(Cl)=C=S, energy change 72 ± 3 kJ/mol, activation energy 243 ± 3 kJ/mol
* C=C1OC(S)=CC1(Cl)OC, energy change 34 ± 3 kJ/mol, activation energy 294 ± 3 kJ/mol
C=C=C(N)OC(C)(C)O
* C=CC(N)=O.CC(C)=O, energy change -130 ± 3 kJ/mol, activation energy 65 ± 3 kJ/mol  (loss of acetone)
* C=C(C)O.C=CC(N)=O, energy change -84 ± 3 kJ/mol, activation energy 147 ± 3 kJ/mol
* C=C=C(N)O.CC(C)=O, energy change 40 ± 3 kJ/mol, activation energy 176 ± 3 kJ/mol  (loss of acetone)
* C=C(C(N)=O)C(C)(C)O, energy change -185 ± 3 kJ/mol, activation energy 215 ± 3 kJ/mol  ([1,3] shift of a group)
* C=C=C(N)OC(=C)C.O, energy change 91 ± 3 kJ/mol, activation energy 303 ± 3 kJ/mol  (loss of water)
C=CBC[SiH3]
* BC[SiH2]C=C, energy change 25 ± 1 kJ/mol, activation energy 149 ± 2 kJ/mol
* C=CB(C)[SiH3], energy change 32 ± 1 kJ/mol, activation energy 209 ± 2 kJ/mol
* C=CB[SiH2]C, energy change 43 ± 1 kJ/mol, activation energy 212 ± 1 kJ/mol
* [SiH3]C1BCC1, energy change 50 ± 1 kJ/mol, activation energy 298 ± 2 kJ/mol
* C=CBC=[SiH2].[H][H], energy change 199 ± 1 kJ/mol, activation energy 316 ± 2 kJ/mol  (loss of hydrogen)
O=[N+]([O-])COP(=O)([O-])O
* O=NOCOP(=O)([O-])O, energy change 14 ± 3 kJ/mol, activation energy 146 ± 3 kJ/mol  ([1,2] shift of a group)
* O=P([O-])(O)O/C=[N+](\[O-])O, energy change 62 ± 3 kJ/mol, activation energy 286 ± 3 kJ/mol  ([1,3] hydrogen shift)
* O=NCOP(=O)([O-])OO, energy change 248 ± 3 kJ/mol, activation energy 352 ± 3 kJ/mol
O=NCCO
* C=NO.C=O, energy change 25 ± 2 kJ/mol, activation energy 138 ± 2 kJ/mol  (loss of formaldehyde)
* OC/C=N\O, energy change -63 ± 1 kJ/mol, activation energy 217 ± 2 kJ/mol
* [O-]/[NH+]=C/CO, energy change -13 ± 2 kJ/mol, activation energy 232 ± 2 kJ/mol  ([1,2] hydrogen shift)
* C=CN=O.O, energy change 40 ± 2 kJ/mol, activation energy 240 ± 2 kJ/mol  (loss of water)
* OC/C=N/O, energy change -65 ± 2 kJ/mol, activation energy 255 ± 2 kJ/mol  ([1,3] hydrogen shift)
* C=C.O=NO, energy change 88 ± 2 kJ/mol, activation energy 261 ± 2 kJ/mol  (loss of ethylene)
* C=O.CN=O, energy change 79 ± 1 kJ/mol, activation energy 392 ± 2 kJ/mol  (loss of formaldehyde)